Isomers by computed energy, kJ/mol (gas phase, electronic energies; best shapes found; from a machine-learned potential, ±3 kJ/mol)

C[C@H]1CC(O)=C(N)[C@@H]1F  0
C[C@H]1C[C@@H](O)C(=N)[C@H]1F  20
C/C=C/C(O)/C(N)=C/F  104
CC1=C[C@H](O)[C@]1(N)CF  129
C[C@H]1[C@@H]2[C@@H](O)[C@]2(N)[C@H]1F  158